Isomers, calculated energies in kJ/mol (gas phase, electronic energies; best shapes found; ±2 kJ/mol)

isomer,energy
CC(C)(C)C(=O)CF,0
CC(C)(C)C(F)C=O,6
CC(C)(C)[C@H]1O[C@@H]1F,69